Loss of hydrogen, calculated (electronic energies, gas phase; products apart; closed-shell steps only; machine-learned potential)

barrier, reaction energy in kcal/mol
- ClCC1=NCCN1 → ClCC1=NCC=N1.[H][H]: 73.2 ± 0.5, 31.0 ± 0.5
- SPC1=CC1 → S=PC1=CC1.[H][H]: 64.2 ± 0.4, 24.6 ± 0.3
- CC/C(N=N)=C(/C)CCN → CCc1n[nH]cc1CCN.[H][H]: 105.4 ± 2.1, -10.8 ± 0.7
- CC[C@@H]1O[C@H](C)N[C@H]1C → C/C=N\C(C)C(=O)CC.[H][H]: 82.3 ± 0.6, 32.0 ± 0.6
- C[C@@H]1[C@H]2CC[C@H]2C(=O)N1S → CC1=[N+]([S-])C(=O)[C@@H]2CC[C@H]12.[H][H]: 56.5 ± 0.7, 38.4 ± 0.7
- [C-]#[N+]CC=N → [C-]#[N+]CC#N.[H][H]: 105.0 ± 0.3, 22.8 ± 0.4
- N=C/C=N\O → N=C=CN=O.[H][H]: 77.8 ± 0.3, 53.5 ± 0.3
- C[C@@H](S)[C@@](C)(O)[SiH2]N → C[C@@H](S)[C@@]1(C)O[Si@@H]1N.[H][H]: 56.7 ± 0.6, 14.8 ± 0.6
- SPC1=CC1 → SP=C1C=C1.[H][H]: 61.2 ± 0.4, 33.0 ± 0.3
- CC[SiH](CO)C(C)C → CC[Si]1(C(C)C)CO1.[H][H]: 60.2 ± 0.6, 17.4 ± 0.6